Computed reactions, easiest found (electronic energies, gas phase; relative to separate molecules; products apart, ions in contact; closed-shell steps only; from a machine-learned potential)

Start: CC(=N)C[SiH](C)C

| product | reaction energy (eV) | barrier (eV) |
|---|---|---|
| C/C(N)=C/[SiH](C)C | 0.07 ± 0.02 | 2.57 ± 0.02 |
| C.C[SiH](C)CC#N | 0.13 ± 0.02 | 4.34 ± 0.02 |

Start: CP1[C@H](Br)SCC(=N)[C@@H]1CN

| product | reaction energy (eV) | barrier (eV) |
|---|---|---|
| CS[C@@H](Br)P(C)[C@H](C#N)CN | 0.08 ± 0.03 | 4.26 ± 0.03 |

Start: CC1=NN(C)C1.F[C@@H]1CC[C@H]1Br

| product | reaction energy (eV) | barrier (eV) |
|---|---|---|
| CC1=N[NH+](C)C1.FC1C=CC1.[Br-] | 0.35 ± 0.04 | 2.41 ± 0.04 |

Start: C/C(CO)=N\P.CC1=CC1(O)S

| product | reaction energy (eV) | barrier (eV) |
|---|---|---|
| CC1=C[C@@]1(O)SN(P)[C@H](C)CO | -0.33 ± 0.04 | 3.33 ± 0.04 |
| CC1=CC1(S)O/C(C)=N/P.CO | 0.03 ± 0.04 | 3.79 ± 0.04 |

Start: NN1CPN=CC1=C=O

| product | reaction energy (eV) | barrier (eV) |
|---|---|---|
| N=NCPNC=C=C=O | 0.53 ± 0.03 | 1.80 ± 0.03 |
| NN1CP=NC=C1C=O | -0.50 ± 0.03 | 2.23 ± 0.03 |
| N[NH+]1CP=NC=C1[C-]=O | 1.67 ± 0.03 | 2.39 ± 0.03 |
| C=NN.O=C=C=CN=P | 2.01 ± 0.03 | 2.79 ± 0.09 |

Start: CNSCC=O.Cc1cnoc1O

| product | reaction energy (eV) | barrier (eV) |
|---|---|---|
| CNSCC(O)Oc1oncc1C | -0.49 ± 0.04 | 1.31 ± 0.04 |
| CNSC.Cc1cnoc1OC=O | -0.14 ± 0.04 | 2.88 ± 0.04 |

Start: CC1=C(N)[C@@](Cl)(Br)[C@H](C)CC1

| product | reaction energy (eV) | barrier (eV) |
|---|---|---|
| CC1=CCC(C)C(Br)=C1N.Cl | 0.52 ± 0.03 | 1.69 ± 0.03 |

Start: CC1=NC(=S)CC(C)O1

| product | reaction energy (eV) | barrier (eV) |
|---|---|---|
| C=CC.CC(=O)N=C=S | 0.81 ± 0.03 | 2.07 ± 0.03 |
| C=CO/C(C)=N\C(=C)S | 1.57 ± 0.03 | 2.66 ± 0.03 |
| C=CCC(=S)/N=C(/C)O | 0.42 ± 0.03 | 2.82 ± 0.03 |
| C=C1NC(=S)CC(C)O1 | 0.11 ± 0.03 | 2.87 ± 0.03 |
| C/C=N/C(=S)CC(C)=O | 0.48 ± 0.03 | 3.23 ± 0.03 |
| C/C=C/C(=S)NC(C)=O | -0.14 ± 0.03 | 3.44 ± 0.03 |